Calculated start, saddle point and product (gas phase, no zero-point energy; from a machine-learned potential, ±0.6 kcal/mol)

C#C/C=C(O)\C=C\C → CC1C=C=CC(O)=C1 (ring closure (ring of 6))

Reactant (Å):
C 2.7 0.8 -0.8
C 1.7 0.2 -1.2
C 0.7 -0.6 -1.8
C -0.5 -0.7 -1.2
O -1.5 -1.4 -1.9
C -1.1 -0.2 0.0
C -0.3 0.1 1.1
C -0.9 0.6 2.4
H 3.5 1.4 -0.4
H 0.9 -1.0 -2.7
H -1.2 -1.7 -2.8
H -2.1 -0.1 0.1
H 0.7 -0.1 1.1
H -0.7 -0.1 3.2
H -2.0 0.7 2.3
H -0.5 1.6 2.6

Transition state (Å), 36.2 kcal/mol above it:
C 1.6 0.8 -0.2
C 1.4 0.2 -1.4
C 0.5 -0.6 -2.0
C -0.5 -1.1 -1.1
O -1.5 -1.9 -1.7
C -0.8 -0.5 0.1
C 0.1 0.1 0.9
C -0.4 1.1 2.0
H 2.4 1.0 0.4
H 0.4 -0.6 -3.0
H -1.3 -2.1 -2.6
H -1.9 -0.5 0.3
H 1.0 -0.4 1.2
H -0.8 0.5 2.9
H -1.3 1.6 1.6
H 0.4 1.7 2.3

Product (Å), at 13.4 kcal/mol:
C 1.6 0.3 0.1
C 1.3 0.3 -1.2
C 0.2 -0.2 -1.8
C -0.6 -1.1 -1.0
O -1.4 -2.0 -1.5
C -0.6 -0.9 0.3
C 0.4 0.1 1.0
C -0.4 1.4 1.4
H 2.6 0.3 0.5
H -0.2 0.2 -2.7
H -1.2 -2.2 -2.5
H -1.3 -1.4 1.0
H 0.8 -0.3 1.9
H -1.2 1.1 2.0
H -0.8 1.9 0.5
H 0.2 2.1 1.9

Changing bonds at start, saddle and product (Å; atoms numbered as listed): C1-C7 3.63, 2.00, 1.52


COP(=O)(O)OCCF → C=CF.COP(=O)(O)O

Reactant (Å):
C -0.5 2.5 0.5
O 0.4 1.7 1.3
P 1.0 0.4 0.6
O 1.6 0.5 -0.7
O 1.9 -0.2 1.7
O -0.3 -0.6 0.7
C -0.3 -1.8 -0.1
C -0.8 -1.5 -1.5
F -2.1 -1.1 -1.5
H -0.7 3.4 1.1
H -0.1 2.7 -0.5
H -1.5 1.9 0.4
H 2.8 -0.0 1.5
H 0.7 -2.2 -0.1
H -1.0 -2.5 0.4
H -0.2 -0.8 -2.0
H -0.7 -2.5 -2.1

Transition state (Å), 50.0 kcal/mol above it:
C -0.6 2.3 0.7
O 0.6 1.7 1.2
P 0.9 0.2 0.7
O 1.1 0.3 -0.8
O 2.3 -0.1 1.4
O -0.1 -0.8 1.1
C -0.8 -2.1 -0.3
C -0.6 -1.5 -1.6
F -1.7 -0.9 -2.1
H -0.7 3.3 1.2
H -0.4 2.6 -0.4
H -1.4 1.7 0.8
H 3.0 0.6 1.2
H -0.1 -2.8 0.1
H -1.7 -2.0 0.2
H 0.3 -0.6 -1.3
H -0.1 -2.1 -2.3

Product (Å), at 9.6 kcal/mol:
C -0.7 2.5 0.8
O 0.5 1.9 1.4
P 0.7 0.4 1.2
O 1.0 0.3 -0.4
O 2.0 0.1 1.9
O -0.4 -0.5 1.6
C -0.4 -2.5 -1.0
C -0.7 -2.0 -2.2
F -1.6 -1.0 -2.4
H -0.7 3.6 1.1
H -0.7 2.4 -0.2
H -1.6 2.0 1.3
H 2.7 0.8 1.7
H 0.3 -3.3 -0.9
H -0.9 -2.1 -0.1
H 0.7 -0.5 -0.8
H -0.2 -2.3 -3.1

Changing bonds at start, saddle and product (Å; atoms numbered as listed): O6-C7 1.43, 1.98, 3.28; C8-H16 1.09, 1.33, 2.48; O4-H16 2.53, 1.28, 0.97


BrC1NC2=C1CCO2 → N=C1OCC/C1=C\Br (ring opening)

Reactant (Å):
Br -0.6 -1.3 2.7
C -1.3 -0.4 1.2
N -1.5 -1.3 0.0
C -0.6 -0.5 -0.6
C -0.3 0.4 0.4
C 1.2 0.8 0.2
C 1.3 0.4 -1.3
O 0.3 -0.6 -1.6
H -2.2 0.1 1.6
H -2.4 -1.3 -0.3
H 1.4 1.9 0.4
H 1.8 0.2 0.9
H 1.1 1.3 -1.9
H 2.3 0.0 -1.6

Transition state (Å), 18.9 kcal/mol above it:
Br -0.8 -0.9 3.2
C -1.2 -0.3 1.4
N -1.5 -1.5 -0.1
C -0.5 -0.6 -0.5
C -0.1 0.1 0.5
C 1.2 0.7 0.2
C 1.2 0.6 -1.3
O 0.2 -0.5 -1.7
H -2.2 0.1 1.4
H -2.3 -1.6 -0.8
H 1.4 1.7 0.5
H 2.0 0.1 0.7
H 0.8 1.5 -1.7
H 2.1 0.3 -1.8

Product (Å), at -47.1 kcal/mol:
Br -0.2 0.3 3.4
C -0.9 -0.3 1.7
N -1.9 -1.2 -0.9
C -0.8 -0.6 -0.7
C -0.2 -0.2 0.6
C 1.1 0.4 0.4
C 1.1 0.6 -1.2
O 0.1 -0.2 -1.7
H -1.9 -0.7 1.8
H -2.0 -1.4 -1.9
H 1.3 1.3 0.9
H 1.9 -0.4 0.6
H 0.8 1.6 -1.4
H 2.0 0.4 -1.7

Changing bonds at start, saddle and product (Å; atoms numbered as listed): C2-N3 1.50, 1.99, 2.94